Lowest calculated barriers found (gas phase, no zero-point energy; products apart; closed-shell steps only)

{"reactant": "C=CC[O+](COC)C(C)=O", "reactions_kcal_mol": [{"product": "C=CC/[O+]=C(/C)OCOC", "barrier": 20.5, "reaction_energy": -18.3, "error": 0.4, "type": "[3,3] sigmatropic shift"}, {"product": "COC[O+]1CC(C)CC1=O", "barrier": 48.9, "reaction_energy": -23.8, "error": 0.4}]}

* * *

{"reactant": "CC1(ON)CCCC1", "reactions_kcal_mol": [{"product": "CC1([NH2+][O-])CCCC1", "barrier": 61.2, "reaction_energy": 15.7, "error": 2.1, "type": "[1,2] shift of a group"}, {"product": "CC1=CCCC1.NO", "barrier": 62.2, "reaction_energy": 16.6, "error": 0.6}, {"product": "C=C1CCCC1.NO", "barrier": 63.8, "reaction_energy": 20.2, "error": 0.6}, {"product": "CC(=O)C1CCC1.N", "barrier": 70.6, "reaction_energy": -15.0, "error": 2.1, "type": "loss of ammonia"}]}

* * *

{"reactant": "[BH3-][O+](C)C(=O)CCCl", "reactions_kcal_mol": [{"product": "BOC.O=CCCCl", "barrier": 19.2, "reaction_energy": -15.9, "error": 0.6}, {"product": "BOC(=O)CCCl.C", "barrier": 57.5, "reaction_energy": -38.1, "error": 0.6, "type": "loss of methane"}]}

* * *

{"reactant": "CC1=CC(C)CCN1C", "reactions_kcal_mol": [{"product": "C/C=C/C(C)=N/C.C=C", "barrier": 60.0, "reaction_energy": 37.1, "error": 0.7, "type": "retro-[4+2] cycloaddition"}, {"product": "C=C1[CH-]C(C)CC[NH+]1C", "barrier": 75.1, "reaction_energy": 58.8, "error": 0.7, "type": "[1,3] hydrogen shift"}, {"product": "C=CC(C)C/C(C)=N/C", "barrier": 81.5, "reaction_energy": 15.3, "error": 0.6}]}

* * *

{"reactant": "C=C/C(=C\\O)N(O)C#CCS", "reactions_kcal_mol": [{"product": "O/C=C1\\[C@H]2C[C@@]2(CS)[C]N1O", "barrier": 29.8, "reaction_energy": -12.0, "error": 0.8}, {"product": "C=C/C(=C\\O)N=C=C(O)CS", "barrier": 37.2, "reaction_energy": -48.1, "error": 2.2, "type": "[1,3] shift of a group"}, {"product": "C=CC1(C=O)/C(=C/CS)N1O", "barrier": 58.1, "reaction_energy": -12.0, "error": 0.8}, {"product": "C=C=C=CO.ON=C=CCS", "barrier": 66.1, "reaction_energy": 24.0, "error": 0.8}, {"product": "C=CC#CO.ON=C=CCS", "barrier": 68.8, "reaction_energy": 25.2, "error": 0.8}]}

* * *

{"reactant": "C[C@]1(F)[C@H](O)C[C@H]1Cl", "reactions_kcal_mol": [{"product": "C=C1[C@H](O)C[C@H]1Cl.F", "barrier": 65.5, "reaction_energy": 19.6, "error": 0.6, "type": "loss of hydrogen fluoride"}, {"product": "C/C(F)=C/Cl.C=CO", "barrier": 67.8, "reaction_energy": 23.8, "error": 2.1, "type": "retro-[2+2] cycloaddition"}, {"product": "CC1=C(O)CC1Cl.F", "barrier": 67.9, "reaction_energy": 11.4, "error": 0.6, "type": "loss of hydrogen fluoride"}, {"product": "C[C@@H](Cl)[C@@](C)(F)C=O", "barrier": 71.5, "reaction_energy": -10.7, "error": 2.1}, {"product": "C[C@]1(F)C=C[C@H]1Cl.O", "barrier": 76.6, "reaction_energy": 19.5, "error": 0.6, "type": "loss of water"}, {"product": "C[C@@H](F)[C@H](Cl)CC=O", "barrier": 82.8, "reaction_energy": -10.7, "error": 0.6}]}

* * *

{"reactant": "N[C@H]1C[C@@H]1C1=NOCC1", "reactions_kcal_mol": [{"product": "NC1CC=C2CCON21", "barrier": 42.6, "reaction_energy": -7.0, "error": 2.1, "type": "[1,3] shift of a group"}, {"product": "NC1C/C1=C1/CCON1", "barrier": 82.9, "reaction_energy": 28.4, "error": 0.6, "type": "[1,3] hydrogen shift"}, {"product": "C/C=C(\\N=O)[C@H]1C[C@@H]1N", "barrier": 83.0, "reaction_energy": 24.4, "error": 0.7}, {"product": "C=C[C@H](N=O)[C@H]1C[C@@H]1N", "barrier": 85.1, "reaction_energy": 30.5, "error": 0.7}, {"product": "C=C[C@@H](N=O)[C@H]1C[C@@H]1N", "barrier": 87.4, "reaction_energy": 29.7, "error": 0.7}, {"product": "N[C@H]1C[C@@H]1[C@]12C[C@H]1ON2", "barrier": 98.2, "reaction_energy": 50.8, "error": 0.7}]}

* * *

{"reactant": "C/C(OC1(S)NO1)=C(\\F)N=O", "reactions_kcal_mol": [{"product": "CC(=O)/C(F)=[N+](/[O-])NC(=O)S", "barrier": 9.0, "reaction_energy": -62.3, "error": 0.9}, {"product": "CC(=O)C(F)(N=O)OC(=N)S", "barrier": 30.7, "reaction_energy": -63.8, "error": 0.8}, {"product": "C/C(OC(=O)NS)=C(\\F)N=O", "barrier": 31.1, "reaction_energy": -62.6, "error": 2.2}, {"product": "CC(=O)C(F)N=O.S=C1NO1", "barrier": 33.2, "reaction_energy": 4.4, "error": 0.8}, {"product": "C/C(OC(=S)NO)=C(\\F)N=O", "barrier": 38.2, "reaction_energy": -22.3, "error": 0.8}]}

* * *

{"reactant": "CC[C@](F)(Br)O[C@H](N)O", "reactions_kcal_mol": [{"product": "CCC(=O)F.NC(O)Br", "barrier": 10.9, "reaction_energy": -0.3, "error": 0.6}, {"product": "CCC(F)(Br)OC=O.N", "barrier": 42.8, "reaction_energy": 7.3, "error": 0.6, "type": "loss of ammonia"}, {"product": "CCC(F)(Br)OC=N.O", "barrier": 58.6, "reaction_energy": 16.1, "error": 0.6, "type": "loss of water"}]}

* * *

{"reactant": "C=C(O)CC1=CSC1", "reactions_kcal_mol": [{"product": "C=C(O)CC(=C)C=S", "barrier": 28.3, "reaction_energy": -3.8, "error": 0.6, "type": "ring opening"}, {"product": "C=C1CSC1.C=C=O", "barrier": 47.7, "reaction_energy": 18.3, "error": 0.6, "type": "loss of ketene"}, {"product": "CC(=O)CC1=CSC1", "barrier": 57.8, "reaction_energy": -11.0, "error": 0.6, "type": "[1,3] hydrogen shift"}, {"product": "C=C=CC1=CSC1.O", "barrier": 81.9, "reaction_energy": 25.2, "error": 0.6, "type": "loss of water"}, {"product": "C#CO.C=C1CSC1", "barrier": 84.3, "reaction_energy": 51.9, "error": 0.6}]}

* * *

{"reactant": "O[C@]12C[C@H](C[C@@]1(F)S)S2", "reactions_kcal_mol": [{"product": "F.O[C@]12C[C@H](CC1=S)S2", "barrier": 41.2, "reaction_energy": 5.7, "error": 0.6, "type": "loss of hydrogen fluoride"}, {"product": "O[C@@]1(F)C[C@@H]2C[C@@]1(S)S2", "barrier": 44.5, "reaction_energy": -5.8, "error": 0.6}, {"product": "O=C1C[C@@H](S)C[C@@]1(F)S", "barrier": 49.0, "reaction_energy": -12.8, "error": 0.8}, {"product": "C=CCC(F)(S)C(O)=S", "barrier": 51.6, "reaction_energy": 4.7, "error": 0.6}, {"product": "C=C(O)C(F)(S)CC=S", "barrier": 57.4, "reaction_energy": 12.8, "error": 2.1}]}

* * *

{"reactant": "N/C=C/SCCN", "reactions_kcal_mol": [{"product": "C=CN.NCC=S", "barrier": 50.4, "reaction_energy": 24.1, "error": 0.5}, {"product": "NC1[CH-][SH+]CCN1", "barrier": 64.2, "reaction_energy": 44.8, "error": 0.5}, {"product": "N=CCSCCN", "barrier": 65.2, "reaction_energy": 0.6, "error": 0.5, "type": "[1,3] hydrogen shift"}, {"product": "C=CS/C=C/N.N", "barrier": 66.4, "reaction_energy": 15.7, "error": 0.5, "type": "loss of ammonia"}, {"product": "NCC1NCCS1", "barrier": 67.2, "reaction_energy": -10.5, "error": 0.5}, {"product": "NC1CSCCN1", "barrier": 67.3, "reaction_energy": -14.5, "error": 0.5}]}